Computed activation energies (electronic energies, gas phase; relative to separate molecules; machine-learned potential, ±3 kJ/mol)

CO[C:1](OCC1CO1)=[O:2].C[NH2:3] → CO[C@@:1](OC[C@H]1CO1)([OH:2])[NH:3]C (addition): broken N3–H4; formed C1–N3, O2–H4; activation energy 170 kJ/mol

CO[C:1](OCC1CO1)=[O:2].C[NH2:3] → CO[C@:1](OC[C@H]1CO1)([OH:2])[NH:3]C (addition): broken N3–H4; formed C1–N3, O2–H4; activation energy 172 kJ/mol